COCOCCF with 10 partners: lowest computed barriers found (gas phase, no zero-point energy; reactants and products apart; closed-shell steps only)

| partner | products | barrier (kcal/mol) | reaction energy (kcal/mol) |
|---|---|---|---|
| 2-methoxybutadiene | CO/C(C)=C/CC(OC)OCCF | 55.6 ± 2.2 | -25.2 ± 0.9 |
| hydrogen cyanide | CO/C=N\COCCF | 70.4 ± 0.7 | -10.2 ± 0.6 |
| hydrazine | COCOCCNN.F | 58.4 ± 0.6 | -8.2 ± 0.6 |
| formic acid | COCO.O=COCCF | 64.6 ± 0.7 | -0.4 ± 0.7 |
| hydrogen sulfide | COCS.OCCF | 55.2 ± 0.6 | -1.6 ± 0.6 |
| dimethylborane | COCOC(CF)B(C)C.[H][H] | 32.0 ± 0.7 | +2.8 ± 0.7 |
| hydroxylamine | CO.NOCOCCF | 71.6 ± 0.7 | +0.8 ± 0.6 |
| 1-methoxybutadiene | C/C=C\[C@@H](OC)[C@H](OC)OCCF | 55.9 ± 0.9 | -19.4 ± 0.9 |
| methylamine | CNCCOCOC.F | 62.5 ± 0.6 | -3.2 ± 0.6 |
| hydrogen bromide | COCBr.OCCF | 26.4 ± 0.6 | -2.6 ± 0.6 |